Calculated reactions (gas phase, no zero-point energy; reactants and products apart; closed-shell steps only)

FC(Br)=[C:3]=[CH:2]C[CH3:1] → F/C(Br)=[CH:3]/[CH:2]1C[CH2:1]1 (rearrangement): broken C1–H4; formed C1–C2, C3–H4; ΔE -0.38 ± 0.02 eV, Ea = 2.36 ± 0.09 eV

C[CH2:1]C=C=[C:2](F)[Br:3] → C/[CH:1]=C/C#[C:2]F.[BrH:3] (loss of hydrogen bromide): broken C1–H4, C2–Br3; formed Br3–H4; ΔE 1.20 ± 0.02 eV, Ea = 2.38 ± 0.02 eV

C[CH2:1]C=C=[C:2](F)[Br:3] → C/[CH:1]=C\C#[C:2]F.[BrH:3] (loss of hydrogen bromide): broken C1–H4, C2–Br3; formed Br3–H4; ΔE 1.18 ± 0.02 eV, Ea = 2.38 ± 0.02 eV

F[C:4](Br)=C=[CH:3][CH2:2][CH3:1] → F[CH:4](Br)C#[CH:3].[CH2:1]=[CH2:2] (loss of ethylene): broken C1–H5, C2–C3; formed C4–H5; ΔE 1.22 ± 0.02 eV, Ea = 2.49 ± 0.02 eV

C[CH2:1]C=C=[C:2](Br)[F:3] → C/[CH:1]=C\C#[C:2]Br.[FH:3] (loss of hydrogen fluoride): broken C1–H4, C2–F3; formed F3–H4; ΔE 0.41 ± 0.02 eV, Ea = 3.12 ± 0.02 eV

C[CH2:1]C=C=[C:2](Br)[F:3] → C/[CH:1]=C/C#[C:2]Br.[FH:3] (loss of hydrogen fluoride): broken C1–H4, C2–F3; formed F3–H4; ΔE 0.44 ± 0.02 eV, Ea = 3.12 ± 0.02 eV

CC([O:3][CH2:2][CH3:1])=[C:4](Cl)Cl → CC(=[O:3])[CH:4](Cl)Cl.[CH2:1]=[CH2:2] (loss of ethylene): broken C1–H5, C2–O3; formed C4–H5; ΔE 0.23 ± 0.02 eV, Ea = 1.96 ± 0.02 eV

CC(O[CH2:1]C)=[C:2](Cl)Cl → C[C-](/[O+]=[CH:1]/C)[CH:2](Cl)Cl ([1,4] hydrogen shift): broken C1–H3; formed C2–H3; ΔE 1.87 ± 0.02 eV, Ea = 2.53 ± 0.03 eV

CC(=C(Cl)Cl)[O:3][CH2:2][CH3:1] → CC(=C(Cl)Cl)[OH:3].[CH2:1]=[CH2:2] (loss of ethylene): broken C1–H4, C2–O3; formed O3–H4; ΔE 0.55 ± 0.02 eV, Ea = 2.81 ± 0.02 eV

CC([O:2][CH2:1]C)=[C:3](Cl)Cl → CC(=[O:2])[C:3](Cl)(Cl)[CH2:1]C ([1,3] shift of a group): broken C1–O2; formed C1–C3; ΔE -1.08 ± 0.02 eV, Ea = 3.07 ± 0.02 eV

CC[O:1][C:2](=C(Cl)Cl)[CH3:3] → CC[OH:1].ClC(Cl)=[C:2]=[CH2:3] (loss of ethanol): broken O1–C2, C3–H4; formed O1–H4; ΔE 1.49 ± 0.02 eV, Ea = 3.43 ± 0.03 eV

C[C:2](OC[CH3:1])=[C:3](Cl)Cl → C[C:2]1([CH:3](Cl)Cl)OC[CH2:1]1 (rearrangement): broken C1–H4; formed C1–C2, C3–H4; ΔE -0.13 ± 0.02 eV, Ea = 4.27 ± 0.02 eV

C=C=C1C[CH:1]([SH:2])[O:3]C(=O)S1 → C=C=C(C[CH:1]=[S:2])SC(=O)[OH:3] (rearrangement): broken C1–O3, S2–H4; formed O3–H4; ΔE 0.26 ± 0.03 eV, Ea = 1.97 ± 0.03 eV

C=C=C1C[CH:1](S)[O:2][C:3](=O)S1 → C=C=C(C[C:1](S)=[O:2])S[CH:3]=O (rearrangement): broken C1–H4, O2–C3; formed C3–H4; ΔE 0.27 ± 0.03 eV, Ea = 3.16 ± 0.03 eV

CO[C@H]1COC[CH2:1][C@H:2]1[F:3] → COC1COC[CH:1]=[CH:2]1.[FH:3] (loss of hydrogen fluoride): broken C1–H4, C2–F3; formed F3–H4; ΔE 0.66 ± 0.03 eV, Ea = 2.96 ± 0.03 eV

CO[C@@H:1]1[C@H](F)CC[O:3][CH2:2]1 → CO[C:1](C(F)CC[OH:3])=[CH2:2] (rearrangement): broken C1–H4, C2–O3; formed O3–H4; ΔE 0.34 ± 0.03 eV, Ea = 3.62 ± 0.03 eV

C[O:1][C@H:2]1COC[CH2:3][C@H:4]1F → C[O:1][C@H:4](F)[C@H:2]1COC[CH2:3]1 (rearrangement): broken O1–C2, C3–C4; formed O1–C4, C2–C3; ΔE -0.18 ± 0.03 eV, Ea = 4.71 ± 0.03 eV

CCC[NH:1]C(O)(C=O)[SH:2] → CCC[NH2+:1]C(O)(C=O)[S-:2] ([1,3] hydrogen shift): broken S2–H3; formed N1–H3; ΔE 0.29 ± 0.03 eV, Ea = 1.16 ± 0.03 eV

CCCN[C:1](C=O)([OH:2])[SH:3] → CCCN[C:1](C=O)=[S:3].[OH2:2] (loss of water): broken C1–O2, S3–H4; formed O2–H4; ΔE -0.24 ± 0.03 eV, Ea = 1.68 ± 0.03 eV

CCC[NH:1][C:2](O)(C=O)[SH:3] → CCC/[N:1]=[C:2](/O)C=O.[SH2:3] (loss of hydrogen sulfide): broken N1–H4, C2–S3; formed S3–H4; ΔE 0.55 ± 0.03 eV, Ea = 1.71 ± 0.03 eV

CCC[NH:1][C:2](S)(C=O)[OH:3] → CCC[NH2:1].O=C[C:2](S)=[O:3] (fragmentation): broken N1–C2, O3–H4; formed N1–H4; ΔE 0.47 ± 0.03 eV, Ea = 1.88 ± 0.03 eV

CCC[NH:1][C:2](S)(C=O)[OH:3] → CCC/[N:1]=[C:2](\S)C=O.[OH2:3] (loss of water): broken N1–H4, C2–O3; formed O3–H4; ΔE 0.22 ± 0.03 eV, Ea = 2.63 ± 0.03 eV

CCC[NH:1][C:2](S)(C=O)[OH:3] → CCC/[N:1]=[C:2](/S)C=O.[OH2:3] (loss of water): broken N1–H4, C2–O3; formed O3–H4; ΔE 0.64 ± 0.03 eV, Ea = 2.85 ± 0.03 eV

CC(=O)/C=C\C#[CH:1].C[S+](C)[CH2-:2] → C/C([O-])=C/C=C=[CH:1][CH2:2][S+](C)C (addition): formed C1–C2; ΔE -1.10 ± 0.03 eV, Ea = 0.46 ± 0.04 eV